Calculated reactions, lowest barriers found (electronic energies, gas phase; relative to separate molecules; products apart, ions in contact; closed-shell steps only)

CSC1=NNO1.OCN=C=NO
* CSC1=NN(/C(=N\CO)NO)O1, barrier 38.7 ± 0.9 kcal/mol, ΔE = -26.9 ± 0.8 kcal/mol  (addition)

* * *

CC1=CO/C1=C(\C)O
* CC(O)=C=C(C)C=O, barrier 32.8 ± 0.3 kcal/mol, ΔE = -15.9 ± 0.3 kcal/mol  (ring opening)
* C=C(O)C1=C(C)CO1, barrier 69.0 ± 0.4 kcal/mol, ΔE = -4.0 ± 0.3 kcal/mol  ([1,5] hydrogen shift)
* C.CC1=COC1=C=O, barrier 93.2 ± 0.3 kcal/mol, ΔE = 28.0 ± 0.3 kcal/mol  (loss of methane)

* * *

NCCN1CC1C#CF
* NC/C=N/CC=C=CF, barrier 29.8 ± 0.6 kcal/mol, ΔE = -30.4 ± 0.6 kcal/mol
* NC/C=N\CC=C=CF, barrier 31.0 ± 0.6 kcal/mol, ΔE = -25.8 ± 0.6 kcal/mol
* NCC[N+]12CC1[C-]=C2F, barrier 51.6 ± 0.6 kcal/mol, ΔE = 44.8 ± 0.6 kcal/mol  (ring closure (ring of 4))
* FC#CC1CNCCN1, barrier 64.4 ± 0.7 kcal/mol, ΔE = -19.0 ± 0.6 kcal/mol

* * *

O=C(F)[C@@H]1C=CC[C@@H]1O
* O=CC/C=C\C=C(/O)F, barrier 42.3 ± 0.6 kcal/mol, ΔE = 25.6 ± 0.6 kcal/mol
* F.O=C1O[C@H]2CC=C[C@@H]12, barrier 42.9 ± 0.6 kcal/mol, ΔE = 12.8 ± 0.6 kcal/mol  (loss of hydrogen fluoride)
* F.O=C=C1C=CCC1O, barrier 55.8 ± 0.6 kcal/mol, ΔE = 29.8 ± 0.6 kcal/mol  (loss of hydrogen fluoride)
* O=CF.OC1C=CC=C1, barrier 66.4 ± 0.6 kcal/mol, ΔE = 30.8 ± 0.6 kcal/mol
* O[C@H]1C=C[C@@H]2[C@H]1[C@@]2(O)F, barrier 67.3 ± 0.6 kcal/mol, ΔE = 31.7 ± 0.6 kcal/mol
* C=CCC(C=O)C(=O)F, barrier 71.6 ± 0.6 kcal/mol, ΔE = 11.3 ± 0.6 kcal/mol

* * *

CP1CCC=N1.C[C@@H]1C(=N)[C@H]1N
* C[C@H]1[C@H](N)[C@@]1(N)N1C=CCP1C, barrier 28.6 ± 0.8 kcal/mol, ΔE = -30.9 ± 0.9 kcal/mol  (addition)
* C[C@@H]1/C(=N/[C@@H]2CCP(C)N2)[C@H]1N, barrier 46.4 ± 0.8 kcal/mol, ΔE = -18.9 ± 0.8 kcal/mol  (addition)

* * *

C=C=C=C(CC)CNC
* CC#C/C(=C\C)CNC, barrier 62.7 ± 0.6 kcal/mol, ΔE = -12.5 ± 0.6 kcal/mol  ([1,5] hydrogen shift)
* CC[C-]1C#CC[NH+](C)C1, barrier 63.4 ± 0.6 kcal/mol, ΔE = 58.8 ± 0.6 kcal/mol  (ring closure (ring of 6))
* CC#CC1(CNC)CC1, barrier 77.0 ± 0.7 kcal/mol, ΔE = -2.9 ± 0.6 kcal/mol

* * *

B/C(C)=C(\C)S.C[C@@]12N[C@]1(N)O2
* CC(=O)C(=N)[NH2+][BH2-]/C(C)=C(\C)S, barrier -1.9 ± 0.8 kcal/mol, ΔE = -98.7 ± 0.9 kcal/mol

* * *

BN1SC1F.C/N=C1/CSN1
* B/N=C(/F)[S-].CNC1=[NH+]SC1, barrier 38.9 ± 2.1 kcal/mol, ΔE = -32.1 ± 0.8 kcal/mol

* * *

CP[C@@]1(C=O)CCCS[C@@H]1C
* C=P.CC1SCCC/C1=C\O, barrier 44.8 ± 0.8 kcal/mol, ΔE = 38.7 ± 0.8 kcal/mol
* C[C@H]1SCCC[C@H]1P(C)C=O, barrier 64.4 ± 0.8 kcal/mol, ΔE = 2.5 ± 0.8 kcal/mol
* C/P=C1/CCCSC1C.C=O, barrier 69.7 ± 0.8 kcal/mol, ΔE = 31.3 ± 0.8 kcal/mol  (loss of formaldehyde)
* C=CC[C@](C=O)(PC)[C@@H](C)S, barrier 83.8 ± 2.1 kcal/mol, ΔE = 24.6 ± 0.8 kcal/mol
* CCCSC(C)/C(C=O)=P\C, barrier 103.3 ± 0.8 kcal/mol, ΔE = 19.2 ± 0.8 kcal/mol

* * *

Cc1ccc(C/C(O)=[O+]/CC(F)F)cc1
* Cc1ccc([CH+]C(O)OCC(F)F)cc1, barrier 48.1 ± 1.1 kcal/mol, ΔE = 30.6 ± 1.1 kcal/mol  ([1,2] hydrogen shift)

* * *

C=N/C(C)=C(/C)CN
* C=C(C)/C(C)=N\CN, barrier 30.3 ± 0.6 kcal/mol, ΔE = -6.0 ± 0.6 kcal/mol  ([1,5] shift of a group)
* CC1=C(C)NCNC1, barrier 39.8 ± 0.6 kcal/mol, ΔE = -17.7 ± 0.6 kcal/mol
* CC1=NCNCC1C, barrier 42.5 ± 0.6 kcal/mol, ΔE = -21.3 ± 0.6 kcal/mol
* C/N=C(C)\C(C)=C\N, barrier 55.7 ± 0.6 kcal/mol, ΔE = -8.5 ± 0.6 kcal/mol  ([1,5] hydrogen shift)
* C/N=C(/C)C1(C)CN1, barrier 59.4 ± 2.1 kcal/mol, ΔE = 6.5 ± 0.6 kcal/mol
* CC1=NC[C@@H](N)[C@H]1C, barrier 66.6 ± 0.6 kcal/mol, ΔE = -25.7 ± 0.6 kcal/mol

* * *

C#CC(CC)NC(C)C
* CCC1[C-]=C[NH+]1C(C)C, barrier 58.2 ± 0.6 kcal/mol, ΔE = 51.9 ± 0.7 kcal/mol  (ring closure (ring of 4))
* C=C.C=C=CNC(C)C, barrier 60.1 ± 0.6 kcal/mol, ΔE = 24.5 ± 0.6 kcal/mol  (loss of ethylene)
* C#C.CC/C=N/C(C)C, barrier 65.9 ± 0.6 kcal/mol, ΔE = 18.3 ± 0.6 kcal/mol  (loss of acetylene)
* C#C.CC/C=N\C(C)C, barrier 68.7 ± 0.6 kcal/mol, ΔE = 22.4 ± 0.6 kcal/mol  (loss of acetylene)
* C#C/C=C/C.CC(C)N, barrier 73.4 ± 0.6 kcal/mol, ΔE = 15.0 ± 0.6 kcal/mol
* C=C1C(CC)N1C(C)C, barrier 86.0 ± 2.2 kcal/mol, ΔE = 1.1 ± 0.6 kcal/mol
* C.C#CC(CC)/N=C/C, barrier 101.0 ± 0.6 kcal/mol, ΔE = 13.3 ± 0.6 kcal/mol  (loss of methane)